Calculated reaction energies (gas phase, electronic energies; machine-learned potential, ±0.6 kcal/mol)

reaction, reaction energy (kcal/mol)
ClC1=N[C@@H]2C[C@@H](CO2)O1>>C=CCO/C=N\C(=O)Cl,9.1
ClC1=N[C@@H]2C[C@@H](CO2)O1>>O=CCC/C=N\C(=O)Cl,-4.1
ClC1=N[C@@H]2C[C@@H](CO2)O1>>O/C(Cl)=N\C1CC=CO1,4.0
ClC1=N[C@@H]2C[C@@H](CO2)O1>>O=C[C@@H]1CC=N[C@@H](Cl)O1,5.2
ClC1=N[C@@H]2C[C@@H](CO2)O1>>O=C(Cl)NC1CC=CO1,-13.3
ClC1=N[C@@H]2C[C@@H](CO2)O1>>O=C(Cl)NC1C=CCO1,-10.7
ClC1=N[C@@H]2C[C@@H](CO2)O1>>O/C(Cl)=N\C1C=CCO1,5.5